Computed activation energies (gas phase, electronic energies; relative to separate molecules; from a machine-learned potential, ±0.04 eV)

Reactant: C#CCSC(=O)CS(C)(=O)=O
Product: C=C=COC(=S)CS(C)(=O)=O
Barrier: 2.05 eV

Reactant: C#CCSC(=O)CS(C)(=O)=O
Product: C#CCSC(=O)C=S(C)(=O)O
Barrier: 2.35 eV

Reactant: C#CCSC(=O)CS(C)(=O)=O
Product: C#CCSC(=O)CS(=C)(=O)O
Barrier: 2.80 eV

Reactant: C#CCSC(=O)CS(C)(=O)=O
Product: C#CCS/C(O)=C/S(C)(=O)=O
Barrier: 2.87 eV

Reactant: C#CCSC(=O)CS(C)(=O)=O
Product: C=C=CSC(=O)CS(C)(=O)=O
Barrier: 2.98 eV

Reactant: C#CCSC(=O)CS(C)(=O)=O
Product: C#CCSC1(O)CS(=C)(=O)O1
Barrier: 3.10 eV


Reactant: C=[O+][O-].c1c[nH]c(-c2cccs2)c1
Product: C1=C(c2cccs2)N[C@H]2OOC[C@@H]12
Barrier: 0.00 eV

Reactant: C=[O+][O-].c1c[nH]c(-c2cccs2)c1
Product: C1=C[C@H]2OOC[C@@]2(c2ccc[nH]2)S1
Barrier: 0.03 eV

Reactant: C=[O+][O-].c1c[nH]c(-c2cccs2)c1
Product: C1=C(c2ccc[nH]2)S[C@H]2COO[C@@H]12
Barrier: 0.05 eV

Reactant: C=[O+][O-].c1c[nH]c(-c2cccs2)c1
Product: C1=C[C@H]2COO[C@@]2(c2cccs2)N1
Barrier: 0.09 eV

Reactant: C=[O+][O-].c1c[nH]c(-c2cccs2)c1
Product: C1=C(c2cccs2)N[C@H]2COO[C@@H]12
Barrier: 0.10 eV